Calculated barriers (gas phase, electronic energies; closed-shell steps only; from a machine-learned potential, ±3 kJ/mol)

product, barrier (kJ/mol)

CC(P(C)C)C(C)(C)N
CC(C)=C(C)P(C)C.N	278  (loss of ammonia)
CC(C)=N.CCP(C)C	395